Calculated barriers (gas phase, no zero-point energy; relative to separate molecules; ±0.03 eV)

{
  "reactant": "C1=CSNC1.CNC=N",
  "reactions_ev": [
    {
      "product": "CNC(N)N1CC=CS1",
      "barrier": 1.57,
      "type": "addition"
    },
    {
      "product": "C/N=C\\NC1CNSC1",
      "barrier": 2.09,
      "type": "addition"
    },
    {
      "product": "C/N=C\\NC1CCNS1",
      "barrier": 2.12,
      "type": "addition"
    },
    {
      "product": "CNCNC1C=CNS1",
      "barrier": 2.39,
      "type": "addition"
    },
    {
      "product": "CN(C=N)C1CCNS1",
      "barrier": 2.58,
      "type": "addition"
    }
  ]
}